Computed reactions and their energies (gas phase, electronic energies; reactants and products apart; machine-learned potential, ±1 kcal/mol)

reactant: C[C:1](=O)[O:2]CC1CCC1.c1c[nH:3]cn1
product: C1CC(C[OH:2])C1.C[C:1](=O)[n:3]1ccnc1
bonds: broken C1–O2, N3–H4; formed C1–N3, O2–H4
reaction energy: 8.4 kcal/mol